[1,5] hydrogen shift, calculated (gas phase, no zero-point energy; closed-shell steps only; from a machine-learned potential, ±0.6 kcal/mol)

barrier, reaction energy in kcal/mol
NC=C=C(S)CCO → [NH3+]C=C=C([S-])CCO: 34.4, 23.7
O=C(F)C(=O)C#CC1CC1 → O=C(F)C(O)=C=C=C1CC1: 69.4, 20.7
COC1C=CN=CO1 → COC1=CC=NCO1: 50.8, 0.9
COCO/C(C)=[NH+]\O → C[OH+]CO/C(C)=N\O: 47.2, 18.2
C/C=C1\SCC(O)C1=O → C=CC1=C(O)C(O)CS1: 71.1, 13.4
COc1c[pH][nH]c1=O → COc1cp[nH]c1O: 83.1, 2.9
N=C1CCC2=C1CCO2 → NC1=C2CCOC2=CC1: 86.6, 7.2
FC1=CC2CC(Cl)=C2C(S)=N1 → FC1=NC(S)C2=C(Cl)CC2=C1: 66.1, 0.7
C=C1CC2CN1CNC2=S → CC1=[N+]2CN=C([S-])C(C1)C2: 63.4, 45.4
COC[N+]#CCCO → C[OH+]CN=C=CCO: 41.5, 25.9
CC/N=C(\C=S)N(Cl)CCS → C/C=N/C(=C\S)N(Cl)CCS: 25.5, -2.0
C/C=C\C1=C(NO)C1 → CC/C=C1C=C\1NO: 61.8, 7.3